Calculated relative energies of isomers, eV (electronic energies, gas phase; best shapes found; machine-learned potential, ±0.03 eV)

isomer,energy
C=C(C)C(O)C1=NCOC1,0.00
C=C(C)C(O)/C(C=O)=N/C,0.39
C=N/C(=C\O)C(O)C(=C)C,0.52